[1,5] shift of a group: 6 computed examples (gas phase, no zero-point energy; closed-shell steps only; machine-learned potential)

(reaction energy, barrier; kcal/mol)
CC#C/N=C(\OC)N(C)CC | CCN(C)C(=O)N=C=C(C)C | -34 ± 1 | 56 ± 1
CC/C([SiH3])=C\C(F)=C=N | C=C([SiH3])/C=C(/F)C(C)=N | -16 ± 1 | 57 ± 1
CC1(Br)N=CC(=S)C1=C=S | CC1=NC=C(SBr)C1=C=S | -3 ± 1 | 41 ± 1
C=C/C(O)=C\C(C)(C)Cl | CC(C)=C/C(O)=C\CCl | -1 ± 1 | 39 ± 1
ClP1OC2=NC1=NCCC2 | C=NC1=NC2(CC2)OP1Cl | -16 ± 1 | 52 ± 2
CC/C(=C/N=C=O)CN | C=C(/C=N\C(N)=O)CC | -4 ± 1 | 39 ± 1